Loss of water: 8 computed examples (electronic energies, gas phase; closed-shell steps only; machine-learned potential)

(barrier; kcal/mol)
CCC(=O)C1(Br)CCN1O>>CCC(=O)C1(Br)CC=N1.O  68 ± 1
N[C@H](CS)[C@](O)([SiH3])S>>NC(CS)C([SiH3])=S.O  33 ± 1
C/C=N/C[C@H](N)[C@@H](C)O>>C=CC(N)C/N=C/C.O  73 ± 1
CO/C(O)=C/CO>>C=CC(=O)OC.O  20 ± 1
C#C/C(S)=C(\C)C(N)(O)S>>C#C/C(S)=C(\C)C(=N)S.O  51 ± 1
CC[C@H](O)[C@@H]1C=CC1>>CC/C=C1\C=CC1.O  72 ± 1
CC1C2=C(C=CS2)N1O>>CC1=C2SC=CC2=N1.O  55 ± 2
CCC(O)(S)C(C)=N>>CCC(=S)C(C)=N.O  43 ± 1